Calculated barriers (gas phase, electronic energies; relative to separate molecules; ±0.7 kcal/mol)

reactant: C[C@H](NCO)[C@@:1](C)([OH:2])[Br:3]
product: CC(NCO)[C:1](C)=[O:2].[BrH:3]
bonds: broken C1–Br3, O2–H4; formed Br3–H4
barrier: 31.3 kcal/mol

reactant: C[C@@H]([C@@](C)(O)Br)[NH:1][CH2:2][OH:3]
product: C[C@@H]([C@@](C)(O)Br)[NH2:1].[CH2:2]=[O:3]
bonds: broken N1–C2, O3–H4; formed N1–H4
barrier: 43.2 kcal/mol

reactant: C[C@@H]([C@@](C)(O)Br)[NH:1][CH2:2][OH:3]
product: C[C@@H]([C@@](C)(O)Br)[N:1]=[CH2:2].[OH2:3]
bonds: broken N1–H4, C2–O3; formed O3–H4
barrier: 62.8 kcal/mol

reactant: C[C@H:1](NCO)[C@:2](C)(Br)[OH:3]
product: C[C:2](Br)=[O:3].C[CH2:1]NCO
bonds: broken C1–C2, O3–H4; formed C1–H4
barrier: 91.3 kcal/mol

reactant: FC1=[CH:1]C[NH:2]1.N=NCC=[C:4]=[CH2:3]
product: N=NC/C=[C:4](/[CH:1]1C[N:2]=C1F)[CH3:3]
bonds: broken N2–H5; formed C1–C4, H5–C3
barrier: 23.8 kcal/mol

reactant: C=[C:3]=[CH:4]CN=N.FC1=[CH:1]C[NH:2]1
product: C=[C:3]([CH:1]1C[N:2]=C1F)[CH2:4]CN=N
bonds: broken N2–H5; formed C1–C3, H5–C4
barrier: 24.9 kcal/mol

reactant: FC1=[CH:1]C[NH:2]1.N=NCC=[C:4]=[CH2:3]
product: N=NC/C=[CH:4]/[CH2:3][CH:1]1C[N:2]=C1F
bonds: broken N2–H5; formed C1–C3, H5–C4
barrier: 26.8 kcal/mol

reactant: C=C=C[CH2:3]N=[NH:4].F[C:1]1=[CH:2]CN1
product: C=C=C/[CH:3]=N\[NH:4][C@@H:2]1CN[C@H:1]1F
bonds: broken C3–H5; formed C1–H5, C2–N4
barrier: 33.4 kcal/mol